Isomers, calculated energies in kcal/mol (gas phase, electronic energies; best shapes found; ±2 kcal/mol)

| isomer | energy |
|---|---|
| [C-]#[N+]C(=N)C=O | 0.0 |
| N#COC=C=N | 20.1 |
| N=C1C=[O+][C-]=N1 | 54.0 |